Isomers, calculated energies in kcal/mol (gas phase, no zero-point energy; best shapes found; ±0.6 kcal/mol)

| isomer | energy |
|---|---|
| CCC(=O)SCCC(C)CN | 0 |
| CC[C@@]1(O)SCC[C@@]1(C)CN | 0 |
| CCC(=O)C(C)(CN)CCS | 6 |

| isomer | energy |
|---|---|
| C/C=C/C(Cl)=C=O | 0 |
| CCC#CC(=O)Cl | 1 |
| CCC(Cl)=C=C=O | 5 |
| O=C=C(Cl)C1CC1 | 10 |
| CCC1=C(Cl)C1=O | 15 |
| CC=C=C=C(O)Cl | 25 |
| OC(Cl)=C=C1CC1 | 38 |

| isomer | energy |
|---|---|
| C=CNC(=S)C(=O)CBr | 0 |
| S=C1NCCOC=C1Br | 10 |
| S=C1NCCO/C1=C/Br | 12 |
| SC1=NCCO/C1=C/Br | 20 |
| BrC1SC2=C1OCCN2 | 27 |
| C=CO/C(=C/Br)C(=N)S | 34 |

| isomer | energy |
|---|---|
| CS(=O)O[SiH2]Cl | 0 |
| CS(=O)(=O)[SiH2]Cl | 27 |
| CS(=O)(O)=[SiH]Cl | 54 |
| C=S(=O)(O)[SiH2]Cl | 69 |

| isomer | energy |
|---|---|
| C=C/N=C(\CN)C(C)=O | 0 |
| C=C=N/C(CN)=C(\C)O | 11 |
| C=C/N=C1\CNC1(C)O | 15 |
| C/C([O-])=C1/C[NH2+]CC=N1 | 24 |

| isomer | energy |
|---|---|
| CSC(=S)C(F)=S | 0 |
| FC(=S)/C(S)=C\S | 3 |
| FC(=S)C1(S)CS1 | 6 |
| FC(=S)C(=S)CS | 7 |
| C=[S+]/C(S)=C(\F)[S-] | 29 |

| isomer | energy |
|---|---|
| C/N=C(\C#N)C(C)(C)C=O | 0 |
| CN/C(C#N)=C(/C)CC=O | 0 |
| C=C(CCO)/C(C#N)=N/C | 8 |
| C/N=C(\C#N)[C@@]1(C)C[C@H]1O | 14 |

| isomer | energy |
|---|---|
| CC(C)=CSCC=N | 0 |
| C/C=N/C(C)(C)C=S | 2 |
| C=CNC(C)(C)C=S | 7 |
| CC1(C)[NH+]=CCC1[S-] | 16 |

| isomer | energy |
|---|---|
| O=C1NCOP1C=S | 0 |
| O=C=NCO/P=C\S | 4 |
| OC1=NCOP1C=S | 6 |
| OC1=P(=C=S)OCN1 | 45 |

| isomer | energy |
|---|---|
| C/C=C/C(C#N)=N/CCC | 0 |
| C=N/C(C#N)=C/C(C)CC | 2 |
| C/C=C/C1=NC/C1=N\CC | 23 |
| C=NC(=C=NCC)/C=C/C | 34 |